Calculated reaction energies (gas phase, electronic energies; products apart; machine-learned potential, ±0.7 kcal/mol)

C[Si](C)(C)C1=C[CH2:2]C[CH:1]1[SiH3:3]>>C[Si](C)(C)C1=[CH:1]C[CH:2]=C1.[SiH4:3]
broken C1–Si3, C2–H4; formed Si3–H4
energy change 25.0 kcal/mol

C[Si:2](C)(C1=C[CH2:1]CC1[SiH3])[CH3:3]>>C[Si:2](C)=C1C=[CH:1]CC1[SiH3].[CH4:3]
broken C1–H4, Si2–C3; formed C3–H4
energy change 46.4 kcal/mol